Isomers by computed energy, kcal/mol (electronic energies, gas phase; best shapes found; machine-learned potential, ±0.6 kcal/mol)

C=NOS[C@@H]1O[C@@H]1O < CN1OSC(C=O)O1 < CN1OS[C@@H]2O[C@@H]2O1
0.0, 11.7, 25.9

NC1=C(C=O)C(=O)CC1 < N=C1CCC(=O)/C1=C/O < NC1=CCC(O)=C1C=O < N=C1CCC(=O)C1C=O < C/C=C(/N)C(=C=O)C=O < N[C@@H]1[C@@H]2CC(=O)[C@]12C=O
0.0, 9.8, 19.1, 23.0, 38.2, 51.1

CCC(CCl)N=C=O < N[C@H]1CCC(=O)[C@@H]1Cl < CC[C@@H]1NC(=O)[C@@H]1Cl < CC[C@@H]1N=C(O)[C@@H]1Cl < CCC1NC(O)=C1Cl < CC/C=[NH+]\C([O-])=C\Cl
0.0, 4.7, 10.4, 25.0, 39.5, 50.2

O=C1C=CCCN1 < C=CCCN=C=O < C=CC1CNC1=O < C=CC1CN=C1O < C=CC1=C(O)NC1 < C=C/C=C(\[O-])[NH+]=C
0.0, 15.3, 24.0, 39.7, 49.7, 52.0